O=C(Cl)CCc1ccccc1 with 9 partners: lowest computed barriers found (gas phase, no zero-point energy; reactants and products apart; from a machine-learned potential, ±0.9 kcal/mol)

| partner | products | barrier (kcal/mol) | reaction energy (kcal/mol) |
|---|---|---|---|
| hydrogen bromide | Cl.O=C(Br)CCc1ccccc1 | 20.5 | -1.3 |
| hydrogen fluoride | Cl.O=C(F)CCc1ccccc1 | 23.3 | -3.0 |
| hydroxylamine | Cl.NOC(=O)CCc1ccccc1 | 19.6 | -10.5 |
| methanol | COC(=O)CCc1ccccc1.Cl | 14.5 | -13.3 |
| ozone | O=C(Cl)CCC1=CC=C[C@@H]2OOO[C@H]12 | 12.9 | -23.2 |
| hydrogen cyanide | O=C(Cl)CC[C@]12C=C[C@H](C=C1)C=N2 | 44.4 | 21.8 |
| phosphaethene | O=C(Cl)CC[C@]12C=C[C@H](C=C1)PC2 | 22.0 | -6.4 |
| formic acid | O=COC(O)(Cl)CCc1ccccc1 | 17.1 | -0.1 |
| hydrogen sulfide | Cl.O=C(S)CCc1ccccc1 | 27.6 | -2.5 |